Reactions found by calculation (gas phase, no zero-point energy; reactants and products apart; closed-shell steps only)

C/[CH:1]=C1/[CH2:2][C:3]1(C)[OH:4] → C[CH2:1]C(=[CH2:2])[C:3](C)=[O:4] (rearrangement): broken C2–C3, O4–H5; formed C1–H5; Ea = 1.55 ± 0.09 eV; ΔE = -1.48 ± 0.01 eV

C/C=C1/[CH2:1][C:2]1(C)[OH:3] → C/C=C1[CH:1]=[C:2]/1C.[OH2:3] (loss of water): broken C1–H4, C2–O3; formed O3–H4; Ea = 3.12 ± 0.01 eV; ΔE = 1.20 ± 0.01 eV

C[C:1](ON)([OH:2])[F:3] → C[C:1](ON)=[O:2].[FH:3] (loss of hydrogen fluoride): broken C1–F3, O2–H4; formed F3–H4; Ea = 1.57 ± 0.02 eV; ΔE = 0.14 ± 0.02 eV

C[C:1](F)([OH:2])[O:3]N → C[C:1](F)=[O:2].N[OH:3] (fragmentation): broken C1–O3, O2–H4; formed O3–H4; Ea = 2.09 ± 0.02 eV; ΔE = 0.46 ± 0.02 eV

O[C:2](F)([CH3:1])[O:3][NH2:4] → O[C:2](F)=[O:3].[CH3:1][NH2:4] (loss of methylamine): broken C1–C2, O3–N4; formed C1–N4; Ea = 3.05 ± 0.09 eV; ΔE = -1.14 ± 0.02 eV

NO[C:2](F)([CH3:1])[OH:3] → NO[C:2](F)=[CH2:1].[OH2:3] (loss of water): broken C1–H4, C2–O3; formed O3–H4; Ea = 3.62 ± 0.02 eV; ΔE = 1.47 ± 0.02 eV

NO[C:2](F)([CH3:1])[OH:3] → NO[C:2](F)=[O:3].[CH4:1] (loss of methane): broken C1–C2, O3–H4; formed C1–H4; Ea = 3.81 ± 0.02 eV; ΔE = 0.38 ± 0.02 eV

CCC(/C(C(C)=O)=[CH:2]/C)=[CH2:1] → CCC1=C(C(C)=O)[CH:2](C)[CH2:1]1 (ring closure (ring of 4)): formed C1–C2; Ea = 1.65 ± 0.02 eV; ΔE = 0.09 ± 0.02 eV

C1CC[CH2:1]PC1.CNS/[CH:3]=[CH:2]/C → CNS[CH2:3][C@@H:2](C)[C@H:1]1CCCCP1 (addition): broken C1–H4; formed C1–C2, H4–C3; Ea = 3.76 ± 0.04 eV; ΔE = -0.83 ± 0.04 eV

C[C@@H:1]1[O:2][C@H](N)[C@@H](F)O[PH:3]1 → C/[CH:1]=[P:3]/O[C@H](F)[C@@H](N)[OH:2] (rearrangement): broken C1–O2, P3–H4; formed O2–H4; Ea = 2.57 ± 0.03 eV; ΔE = 0.21 ± 0.03 eV

C[C@H]1PO[C@H](F)[C@@H:2]([NH2:3])[O:1]1 → C[C@@H](PO[C@H](F)[CH:2]=[NH:3])[OH:1] (rearrangement): broken O1–C2, N3–H4; formed O1–H4; Ea = 2.79 ± 0.03 eV; ΔE = 0.63 ± 0.03 eV

C[C@@H]1O[C@H:1]([NH2:2])[C@@H:3](F)OP1 → CC(O[CH:1]=[NH:2])PO[CH2:3]F (rearrangement): broken C1–C3, N2–H4; formed C3–H4; Ea = 3.83 ± 0.03 eV; ΔE = 0.44 ± 0.03 eV

O=C(F)/C(=N/C=[CH2:1])[NH2:2] → O=C(F)C(/N=C\[CH3:1])=[NH:2] ([1,5] hydrogen shift): broken N2–H3; formed C1–H3; Ea = 1.43 ± 0.02 eV; ΔE = 0.18 ± 0.02 eV

CC(CF)/C(NC=O)=C1/[CH2:1][O:2]1 → CC(CF)/C(=[NH+]\C=O)C(=[CH2:1])[O-:2] (ring opening): broken C1–O2; Ea = 1.26 ± 0.09 eV; ΔE = -0.07 ± 0.03 eV

C[CH:1](/C(NC=O)=C1/CO1)[CH2:2][F:3] → C[C:1](/C(NC=O)=C1/CO1)=[CH2:2].[FH:3] (loss of hydrogen fluoride): broken C1–H4, C2–F3; formed F3–H4; Ea = 2.72 ± 0.03 eV; ΔE = 0.38 ± 0.03 eV

CC(CF)/C([NH:1]C=O)=[C:2]1/CO1 → C[C@H](CF)/C(=[N:1]\C=O)[C@H:2]1CO1 ([1,3] hydrogen shift): broken N1–H3; formed C2–H3; Ea = 3.09 ± 0.03 eV; ΔE = -0.08 ± 0.03 eV

C[CH:1](CF)/C(N[CH:2]=[O:3])=[C:4]1/CO1 → C/[C:1](CF)=C1\N[C@H:2]([OH:3])[C@@:4]12CO2 (rearrangement): broken C1–H5; formed C2–C4, O3–H5; Ea = 3.21 ± 0.03 eV; ΔE = 0.57 ± 0.03 eV

CC(CF)/C([NH:1][CH:2]=[O:3])=[C:4]1/CO1 → C[C@H](CF)C1=[N:1][CH2:2][O:3][C@:4]12CO2 (rearrangement): broken N1–H5; formed C2–H5, O3–C4; Ea = 3.30 ± 0.03 eV; ΔE = -0.31 ± 0.03 eV

N[C@H]1[C@H](O[NH2:1])C[CH:2]=[CH:3]1 → N[C@H]1[C@H]2C[C@H:2]([NH:1]O2)[CH2:3]1 (rearrangement): broken N1–H4; formed N1–C2, C3–H4; Ea = 2.58 ± 0.09 eV; ΔE = -0.41 ± 0.02 eV

NO[C@@H]1C[CH:1]=[CH:2][C@H]1[NH2:3] → NO[C@@H]1C[CH2:1][C@@H:2]2[C@H]1[NH:3]2 (rearrangement): broken N3–H4; formed C1–H4, C2–N3; Ea = 3.41 ± 0.02 eV; ΔE = 0.38 ± 0.02 eV

C[CH2:1][C@:2]1(C=N)[C@](F)(Br)C[O:3]1 → C/[CH:1]=[C:2](\C=N)C(F)(Br)C[OH:3] (rearrangement): broken C1–H4, C2–O3; formed O3–H4; Ea = 2.80 ± 0.03 eV; ΔE = -0.30 ± 0.03 eV

CC[C@@]1(C=N)O[CH2:1][C@@:2]1(F)[Br:3] → CCC1(C=N)O[CH:1]=[C:2]1F.[BrH:3] (loss of hydrogen bromide): broken C1–H4, C2–Br3; formed Br3–H4; Ea = 2.87 ± 0.03 eV; ΔE = 1.27 ± 0.03 eV

F[C@@]1(Br)CO[C@:3]1(C=[NH:4])[CH2:2][CH3:1] → FC1(Br)CO/[C:3]1=C\[NH2:4].[CH2:1]=[CH2:2] (loss of ethylene): broken C1–H5, C2–C3; formed N4–H5; Ea = 2.89 ± 0.03 eV; ΔE = 1.32 ± 0.03 eV

CC[C@@]1(C=N)O[CH2:1][C@:2]1(Br)[F:3] → CCC1(C=N)O[CH:1]=[C:2]1Br.[FH:3] (loss of hydrogen fluoride): broken C1–H4, C2–F3; formed F3–H4; Ea = 3.30 ± 0.03 eV; ΔE = 0.75 ± 0.03 eV

CC[C@@:1]1(C=N)[O:2][CH2:3][C@@:4]1(F)Br → CC[C:1](C=N)=[O:2].F[C:4](Br)=[CH2:3] (retro-[2+2] cycloaddition): broken C1–C4, O2–C3; Ea = 3.41 ± 0.03 eV; ΔE = 0.27 ± 0.03 eV

CC[C@:1]1([CH:2]=N)[C@](F)(Br)C[O:3]1 → CC[C:1](C(F)(Br)C[OH:3])=[C:2]=N (rearrangement): broken C1–O3, C2–H4; formed O3–H4; Ea = 3.45 ± 0.03 eV; ΔE = -0.19 ± 0.03 eV

C[C:2](OC(C[OH:3])=C(F)F)=[CH2:1] → C[C:2]1([CH3:1])OC(=C(F)F)C[O:3]1 (rearrangement): broken O3–H4; formed C1–H4, C2–O3; Ea = 2.30 ± 0.03 eV; ΔE = -0.73 ± 0.03 eV

CC(OC(CO)=[C:2](F)F)=[CH2:1] → CC1=[O+][C-](CO)[C:2](F)(F)[CH2:1]1 (ring closure (ring of 5)): formed C1–C2; Ea = 2.44 ± 0.03 eV; ΔE = 0.65 ± 0.03 eV

CC(=[CH2:1])[O:2][C:3](=C(F)F)[CH2:4]O → CC([CH3:1])=[O:2].O[CH:4]=[C:3]=C(F)F (loss of acetone): broken O2–C3, C4–H5; formed C1–H5; Ea = 2.63 ± 0.03 eV; ΔE = 0.57 ± 0.03 eV

C=[C:1]([CH3:2])[O:3]C(CO)=[C:4](F)F → C=[C:1]=[CH2:2].OCC(=[O:3])[CH:4](F)F (fragmentation): broken C1–O3, C2–H5; formed C4–H5; Ea = 2.64 ± 0.03 eV; ΔE = 0.65 ± 0.03 eV

C[C:2](=[CH2:1])[O:3]C(CO)=[C:4](F)F → C[C:2]#[CH:1].OCC(=[O:3])[CH:4](F)F (fragmentation): broken C1–H5, C2–O3; formed C4–H5; Ea = 2.64 ± 0.03 eV; ΔE = 0.59 ± 0.03 eV

C[C:2](=[CH2:1])[O:3]C(CO)=C(F)F → C[C:2]#[CH:1].OCC(=C(F)F)[OH:3] (fragmentation): broken C1–H4, C2–O3; formed O3–H4; Ea = 3.48 ± 0.03 eV; ΔE = 1.29 ± 0.03 eV

C[C@H]1C[C@H:1](N)[C:2]1=S → C[C@H]1C[C:1](=[NH2+])[C@@H:2]1[S-] ([1,2] hydrogen shift): broken C1–H3; formed C2–H3; Ea = 1.40 ± 0.02 eV; ΔE = 0.78 ± 0.02 eV

C[C@H]1C[C@H]([NH2:1])[C:2]1=[S:3] → C[C@H]1C[C@@H]2[NH:1][C@:2]12[SH:3] (rearrangement): broken N1–H4; formed N1–C2, S3–H4; Ea = 2.19 ± 0.02 eV; ΔE = 0.80 ± 0.02 eV

N[C@H]1C[C@H:2]([CH3:1])[C:3]1=S → NC(C[CH:2]=[CH2:1])[CH:3]=S (rearrangement): broken C1–H4, C2–C3; formed C3–H4; Ea = 2.82 ± 0.02 eV; ΔE = 0.19 ± 0.02 eV

C[C@@H]1C(=S)[C@@H:2]([NH2:3])[CH2:1]1 → CC(C(=S)[CH:2]=[NH:3])[CH3:1] (rearrangement): broken C1–C2, N3–H4; formed C1–H4; Ea = 4.01 ± 0.02 eV; ΔE = -0.33 ± 0.02 eV

CC(S)S[NH2:3].C[C@@:1]1(N)[C@H](F)[O:2]1 → C[C@H](S)S[NH:3][C@:1](C)(N)[C@H](F)[OH:2] (two become one): broken C1–O2, N3–H4; formed C1–N3, O2–H4; Ea = 0.31 ± 0.03 eV; ΔE = -1.45 ± 0.03 eV

CC(S)S[NH2:3].C[C@]1(N)[O:1][C@H:2]1F → C[C@H](S)S[NH:3][C@@H:2](F)[C@@](C)(N)[OH:1] (two become one): broken O1–C2, N3–H4; formed O1–H4, C2–N3; Ea = 2.19 ± 0.03 eV; ΔE = -1.35 ± 0.03 eV